Isomers, calculated energies in eV (gas phase, no zero-point energy; best shapes found; from a machine-learned potential, ±0.02 eV)

FC(F)(F)CC1CCCO1 < OCC/C=C/CC(F)(F)F < FC(F)(F)CCC1CCO1 < OCC[C@@H](F)[C@H]1CC1(F)F
0.00, 0.40, 0.74, 1.51

C=C=C(F)C(N)=O < O=CNCC#CF < C=C1N[C@@H]2O[C@]12F < C=C=C(F)C1NO1
0.00, 1.11, 1.68, 3.08

CCC1=CC(OC)=C(C)C1 < C=C(C)C(C#CCC)OC < CC=C=C1C(OC)C1(C)C
0.00, 1.56, 2.16

NC(=O)NOCO < NC1(O)NOCO1 < N=C(O)NOCO
0.00, 0.45, 0.48